Lowest calculated barriers found (gas phase, no zero-point energy; products apart, ions in contact; closed-shell steps only)

# CCOC(N)SNCN
1. C=NSC(N)OCC.N; activation energy 52.4 ± 0.6 kcal/mol; ΔE = 13.3 ± 0.6 kcal/mol
2. CCO.N=CSNCN; activation energy 56.4 ± 0.6 kcal/mol; ΔE = 12.1 ± 0.6 kcal/mol
3. C=N.CCOC(N)SN; activation energy 67.0 ± 0.6 kcal/mol; ΔE = 20.3 ± 0.6 kcal/mol
4. C=C.NCNSC(N)O; activation energy 70.5 ± 0.6 kcal/mol; ΔE = 16.7 ± 0.6 kcal/mol

# C/C(CP)=C(\F)C#N
1. CC1(C(F)=C=N)CP1; activation energy 61.7 ± 2.1 kcal/mol; ΔE = 29.3 ± 0.6 kcal/mol
2. C/C(=C/P)C(F)=C=N; activation energy 68.4 ± 0.6 kcal/mol; ΔE = 31.0 ± 0.6 kcal/mol
3. CC1=C(F)C(=N)PC1; activation energy 75.0 ± 0.6 kcal/mol; ΔE = -9.6 ± 0.6 kcal/mol

# Br[C@H]1C2=N[C@H]21
1. [C-]#[N+]/C=C\Br; activation energy 0.4 ± 0.3 kcal/mol; ΔE = -57.8 ± 0.3 kcal/mol
2. [CH]N=C=CBr; activation energy 36.8 ± 0.4 kcal/mol; ΔE = -13.8 ± 0.4 kcal/mol

# C=[O+]Cc1ccc(C(F)(F)F)cc1
1. FC(F)(F)C1=CC2COCC2=C[CH+]1; activation energy 17.3 ± 0.9 kcal/mol; ΔE = 7.4 ± 0.9 kcal/mol
2. [CH2+]c1ccc(C(F)(F)F)cc1.[CH]O; activation energy 94.8 ± 0.9 kcal/mol; ΔE = 68.6 ± 0.9 kcal/mol

# C=C(C)SC/C=N\OC
1. C=CN(CC(C)=S)OC; activation energy 35.5 ± 0.7 kcal/mol; ΔE = 12.0 ± 0.6 kcal/mol
2. C=C=NOC.CC(C)=S; activation energy 62.5 ± 0.7 kcal/mol; ΔE = 33.3 ± 0.7 kcal/mol
3. C=C(C)SC[C]NOC; activation energy 76.4 ± 0.6 kcal/mol; ΔE = 40.3 ± 0.6 kcal/mol
4. C=C(C)SCC(=N)OC; activation energy 93.5 ± 0.6 kcal/mol; ΔE = -39.7 ± 0.6 kcal/mol

# CCC(=N)C(O)CO
1. C=O.CC/C(N)=C\O; activation energy 34.8 ± 0.6 kcal/mol; ΔE = 27.9 ± 0.6 kcal/mol
2. CC/C(N)=C(\O)CO; activation energy 62.5 ± 0.6 kcal/mol; ΔE = 4.2 ± 0.6 kcal/mol
3. CCC(=N)C=O.CO; activation energy 102.4 ± 0.6 kcal/mol; ΔE = 18.8 ± 0.6 kcal/mol
4. C=O.CCC(=N)CO; activation energy 103.3 ± 0.6 kcal/mol; ΔE = 20.8 ± 0.6 kcal/mol

# CC(=O)N(C)SCN
1. CN1SCNC1(C)O; activation energy 45.8 ± 0.6 kcal/mol; ΔE = 10.4 ± 0.6 kcal/mol
2. C/N=C(/C)O.NC=S; activation energy 55.9 ± 0.6 kcal/mol; ΔE = 7.8 ± 0.6 kcal/mol
3. CNC(C)=O.NC=S; activation energy 66.8 ± 0.6 kcal/mol; ΔE = -6.7 ± 0.6 kcal/mol
4. CO/C(C)=N/SCN; activation energy 67.8 ± 0.6 kcal/mol; ΔE = 13.8 ± 0.6 kcal/mol
5. C=C(O)N(C)SCN; activation energy 69.2 ± 0.6 kcal/mol; ΔE = 19.8 ± 0.6 kcal/mol

# CN(C)C1(C)CCCOC1
1. C=C1CCCOC1.CNC; activation energy 70.2 ± 0.7 kcal/mol; ΔE = 18.2 ± 0.7 kcal/mol
2. C=CCC(C)(CO)N(C)C; activation energy 84.8 ± 0.7 kcal/mol; ΔE = 10.0 ± 0.7 kcal/mol
3. CCCC(C)(C=O)N(C)C; activation energy 88.8 ± 2.1 kcal/mol; ΔE = -0.8 ± 0.7 kcal/mol
4. C=C(CCCOC)N(C)C; activation energy 90.9 ± 0.8 kcal/mol; ΔE = 15.8 ± 0.7 kcal/mol
5. CN(C)C(C)(C)CCC=O; activation energy 93.9 ± 2.1 kcal/mol; ΔE = -2.3 ± 0.7 kcal/mol

# C/C(=C/CO)NN
1. C=C/C(C)=N/N.O; activation energy 33.5 ± 0.6 kcal/mol; ΔE = -1.4 ± 0.5 kcal/mol
2. C/C(CCO)=N\N; activation energy 56.8 ± 0.5 kcal/mol; ΔE = -13.0 ± 0.5 kcal/mol
3. C/C(CCO)=[NH+]\[NH-]; activation energy 77.3 ± 0.5 kcal/mol; ΔE = 11.4 ± 0.5 kcal/mol

# COC(=O)C(C)C
1. COC(O)=C(C)C; activation energy 77.9 ± 0.3 kcal/mol; ΔE = 28.0 ± 0.3 kcal/mol
2. CC(C)=C=O.CO; activation energy 79.9 ± 0.3 kcal/mol; ΔE = 42.8 ± 0.3 kcal/mol
3. CC1CC1=O.CO; activation energy 97.3 ± 0.3 kcal/mol; ΔE = 62.2 ± 0.3 kcal/mol
4. COC(C)C.[C-]#[O+]; activation energy 104.7 ± 0.3 kcal/mol; ΔE = 25.0 ± 0.3 kcal/mol
5. C=O.CC(C)[C]O; activation energy 107.1 ± 0.3 kcal/mol; ΔE = 90.2 ± 0.3 kcal/mol

# CCOC(S)(OC)C(=O)N=O
1. CCOC([S-])(OC)C(=O)[NH+]=O; activation energy 20.5 ± 2.1 kcal/mol; ΔE = 4.9 ± 2.1 kcal/mol
2. CCOC(=S)OC.O=C=NO; activation energy 31.6 ± 2.1 kcal/mol; ΔE = -19.2 ± 2.1 kcal/mol
3. CCO.COC(=S)C(=O)N=O; activation energy 36.6 ± 2.2 kcal/mol; ΔE = 8.1 ± 2.1 kcal/mol
4. CCOC(=S)C(=O)N=O.CO; activation energy 38.9 ± 2.1 kcal/mol; ΔE = 7.9 ± 2.1 kcal/mol
5. C=O.CCO/C(S)=C(/O)N=O; activation energy 53.9 ± 2.1 kcal/mol; ΔE = 8.8 ± 2.1 kcal/mol

# C=NC(/N=C/NSC)SS
1. CSN/C=N/C1N(C)S1=S; activation energy 26.5 ± 0.7 kcal/mol; ΔE = 15.9 ± 0.7 kcal/mol
2. C=NC(NC=N)SS.C=S; activation energy 42.3 ± 0.7 kcal/mol; ΔE = 16.8 ± 0.7 kcal/mol
3. C#N.CSNC/N=C/SS; activation energy 49.9 ± 0.7 kcal/mol; ΔE = 13.1 ± 0.7 kcal/mol
4. C/N=C/SS.CSNC#N; activation energy 53.7 ± 0.7 kcal/mol; ΔE = 13.5 ± 0.7 kcal/mol